Computed reactions, easiest found (electronic energies, gas phase; reactants and products apart; closed-shell steps only)

NC1=C=C2C=COC2(N)ON1
  N=C(N)C#C/C=C\OC(N)=O   barrier 0.62 ± 0.03 eV; reaction energy -2.94 ± 0.03 eV
  N=C1C=C2C=COC2(N)ON1   barrier 1.32 ± 0.03 eV; reaction energy -1.64 ± 0.03 eV
C/C=C(\C=N)CC=O
  C/C=C1\C=NC(O)C1   barrier 1.75 ± 0.02 eV; reaction energy -0.36 ± 0.02 eV
  C=C(C=N)CC.[C-]#[O+]   barrier 2.11 ± 0.02 eV; reaction energy 0.01 ± 0.02 eV
  C[C@H]1O[C@@H]2CC1=CN2   barrier 2.37 ± 0.03 eV; reaction energy 2.15 ± 0.03 eV
  CCC1=CNC(=O)C1   barrier 2.83 ± 0.02 eV; reaction energy -1.28 ± 0.02 eV
  CC1OCC=C1C=N   barrier 2.93 ± 0.03 eV; reaction energy 0.00 ± 0.02 eV
  C[C@H]1C(=C=N)C[C@H]1O   barrier 3.25 ± 0.02 eV; reaction energy 1.04 ± 0.02 eV
  CC1OCCC1=C=N   barrier 3.38 ± 0.02 eV; reaction energy 0.45 ± 0.03 eV
BrCC1CSO1.C#C[SiH2]C
  C#C[Si@H](C)O[C@H](CS)CBr   barrier 0.99 ± 0.03 eV; reaction energy -3.27 ± 0.03 eV
  C#C[SiH](C)OSCCCBr   barrier 2.41 ± 0.09 eV; reaction energy -2.87 ± 0.03 eV
NOC/N=C/CO
  OCC1NCON1   barrier 2.23 ± 0.02 eV; reaction energy -0.43 ± 0.02 eV
  C=NCCO.N=O   barrier 2.25 ± 0.02 eV; reaction energy 1.32 ± 0.02 eV
  NOCN/C=C/O   barrier 3.13 ± 0.02 eV; reaction energy 0.15 ± 0.02 eV
  C=C=NCON.O   barrier 3.66 ± 0.02 eV; reaction energy 0.84 ± 0.02 eV
COC1CC(C)=N1
  C=C(C)/N=C/OC   barrier 1.23 ± 0.02 eV; reaction energy -0.51 ± 0.02 eV
  C=O.CC1CC=N1   barrier 2.36 ± 0.02 eV; reaction energy 0.83 ± 0.02 eV
  C=COC.CC#N   barrier 2.71 ± 0.02 eV; reaction energy -0.03 ± 0.02 eV
  C=C1CC(OC)N1   barrier 3.25 ± 0.02 eV; reaction energy 0.20 ± 0.02 eV
  C=C1CC=N1.CO   barrier 3.31 ± 0.02 eV; reaction energy 1.17 ± 0.02 eV
NC/C(=C/CBr)C(N)Cl
  N/C=C(\CN)C(Cl)CBr   barrier 0.81 ± 0.03 eV; reaction energy -0.06 ± 0.03 eV
  Cl.N=C/C(=C\CBr)CN   barrier 1.22 ± 0.03 eV; reaction energy 0.73 ± 0.03 eV
  Cl.N/C=C(/C=C/Br)CN   barrier 1.47 ± 0.03 eV; reaction energy 0.66 ± 0.03 eV
  Br.C=C/C(CN)=C(/N)Cl   barrier 2.05 ± 0.03 eV; reaction energy 0.71 ± 0.03 eV
  Br.C=C/C(=C\N)C(N)Cl   barrier 2.23 ± 0.03 eV; reaction energy 0.64 ± 0.03 eV
  Cl.N/C=C(\C=C\Br)CN   barrier 2.35 ± 0.03 eV; reaction energy 0.76 ± 0.03 eV
BC(O)C#CN=C=O
  O=C=N/C=C/C1BO1   barrier 2.04 ± 0.02 eV; reaction energy -2.17 ± 0.02 eV
C=CCC(C)(S)N=O
  C=CCC(C)([S-])[NH+]=O   barrier 1.03 ± 0.03 eV; reaction energy 0.52 ± 0.03 eV
  C=CCO/N=C(/C)S   barrier 1.30 ± 0.02 eV; reaction energy -0.47 ± 0.02 eV
  C=CCC1(C)SN1O   barrier 1.71 ± 0.09 eV; reaction energy 0.15 ± 0.02 eV
  C=CC.CC(=S)N=O   barrier 1.74 ± 0.03 eV; reaction energy 1.02 ± 0.09 eV
  C=CCO/N=C(\C)S   barrier 1.81 ± 0.02 eV; reaction energy -0.32 ± 0.02 eV
  CC1(N=O)CCCS1   barrier 2.66 ± 0.09 eV; reaction energy -0.87 ± 0.02 eV
  C=CCC(C)=S.N=O   barrier 4.08 ± 0.09 eV; reaction energy 1.08 ± 0.02 eV